Isomers by computed energy, kcal/mol (gas phase, no zero-point energy; best shapes found; ±0.6 kcal/mol)

isomer,energy
CC1=C[C@H](C)C[C@H](O)C1,0.0
CC(C)=CC(C)CC=O,12.9
C/C(=C/C(C)C)CC=O,13.2

isomer,energy
CCC1=C(F)[BH2-][O+]=C1C,0.0
B/C(F)=C(\CC)C(C)=O,28.9
CC[C@]1(C(C)=O)B[C@@H]1F,47.1
B=C(F)/C(CC)=C(/C)O,62.6